[1,3] shift of a group, calculated (gas phase, no zero-point energy; closed-shell steps only; machine-learned potential)

(barrier; kcal/mol)
C/C=C(\CC(C)C)OF | CC(C)CC(=O)C(C)F | 14.7 ± 2.1
NP1[C@@H](F)[C@@H]1C=C=O | NP1C(=O)C=CC1F | 31.5 ± 0.6
C=CC(=C)C1(CF)CC1=S | C=CC(=C)/C(CF)=C1\CS1 | 34.5 ± 0.7
O=C1PC1F | FC1OC1=P | 38.0 ± 2.0
C=NN(O)C(C)N | CC(N)/N=N/CO | 56.0 ± 0.5
CC1(O)C=N1 | CC1=NC1O | 56.8 ± 0.4
CSC1=CC1(O)O | CSC1=C(O)C1O | 60.4 ± 0.5
NSC(F)=C=S | NSC#CSF | 68.0 ± 0.4
CCNC(F)SC | CC[NH+](C)C(F)[S-] | 74.6 ± 0.5
CC(=O)C#COB(O)S | CC(=C=C=O)OB(O)S | 83.1 ± 2.1